Calculated barriers (gas phase, electronic energies; relative to separate molecules; closed-shell steps only)

{
  "reactant": "C=CC(C)(C)C(=S)CSCC",
  "reactions_kj_mol": [
    {
      "product": "CCS/C=C1/SC(C)C1(C)C",
      "barrier": 259,
      "error": 3
    },
    {
      "product": "C=CC(=C)C.CCSCC=S",
      "barrier": 426,
      "error": 3
    }
  ]
}


{
  "reactant": "C=CC(C)C(=C=S)C#N",
  "reactions_kj_mol": [
    {
      "product": "C/C=C\\CSC#CC#N",
      "barrier": 134,
      "error": 3,
      "type": "[3,3] sigmatropic shift"
    },
    {
      "product": "C/C=C/CN=C=C=C=S",
      "barrier": 182,
      "error": 3,
      "type": "[3,3] sigmatropic shift"
    },
    {
      "product": "C[C@H]1C2=C=NC[C@H]1C2=S",
      "barrier": 303,
      "error": 3
    }
  ]
}


{
  "reactant": "CN1C=CSC1.C[C@H]1[C@H]2[C@@H](O)N21",
  "reactions_kj_mol": [
    {
      "product": "C[C@H]1[C@H]2[C@@H](O[C@@H]3CSCN3C)N21",
      "barrier": 153,
      "error": 4,
      "type": "addition"
    }
  ]
}


{
  "reactant": "C#CC(=C=C)C(C)([SiH3])C[SiH3]",
  "reactions_kj_mol": [
    {
      "product": "C=CC1=C=C[SiH2]CC1(C)[SiH3]",
      "barrier": 196,
      "error": 3
    },
    {
      "product": "C=C=C1C(=C)[SiH2]CC1(C)[SiH3]",
      "barrier": 206,
      "error": 3
    },
    {
      "product": "C=C=C1C(=C)[SiH2]C1(C)C[SiH3]",
      "barrier": 253,
      "error": 3
    },
    {
      "product": "C#CC#CC.CC(=[SiH2])C[SiH3]",
      "barrier": 265,
      "error": 3
    },
    {
      "product": "C=C=C=C=C.CC(=[SiH2])C[SiH3]",
      "barrier": 288,
      "error": 3
    }
  ]
}


{
  "reactant": "C=NN[C@]1(F)C[C@@]1(C)C(N)=O",
  "reactions_kj_mol": [
    {
      "product": "C=N/N=C1\\CC1(C)C(N)=O.F",
      "barrier": 177,
      "error": 3,
      "type": "loss of hydrogen fluoride"
    },
    {
      "product": "C=NN[C@]1(F)C[C@@]1(C)C(=N)O",
      "barrier": 194,
      "error": 3,
      "type": "[1,3] hydrogen shift"
    },
    {
      "product": "C/N=N/[C@]1(F)C[C@@]1(C)C(N)=O",
      "barrier": 295,
      "error": 3,
      "type": "[1,3] hydrogen shift"
    },
    {
      "product": "C=NN[C@]1(F)C[C@@H]1C.N=C=O",
      "barrier": 348,
      "error": 3,
      "type": "loss of isocyanic acid"
    }
  ]
}


{
  "reactant": "C=NCCC(CO)CC(C)C",
  "reactions_kj_mol": [
    {
      "product": "C#N.CCC(CO)CC(C)C",
      "barrier": 343,
      "error": 9,
      "type": "loss of hydrogen cyanide"
    },
    {
      "product": "C=NCCCCC(C)C.C=O",
      "barrier": 384,
      "error": 3,
      "type": "loss of formaldehyde"
    },
    {
      "product": "C=NCCCC(O)CC(C)C",
      "barrier": 429,
      "error": 3
    }
  ]
}


{
  "reactant": "C=C/N=C(\\CN)C(C)C",
  "reactions_kj_mol": [
    {
      "product": "C/C=N\\C(=C\\N)C(C)C",
      "barrier": 154,
      "error": 3,
      "type": "[1,5] hydrogen shift"
    },
    {
      "product": "CC(C)[C-]1C[NH2+]CC=N1",
      "barrier": 187,
      "error": 3,
      "type": "ring closure (ring of 6)"
    },
    {
      "product": "C/C=N/[C@]1(CN)C[C@@H]1C",
      "barrier": 378,
      "error": 3
    }
  ]
}


{
  "reactant": "NC(=O)[C@]12CC[C@H]1S2",
  "reactions_kj_mol": [
    {
      "product": "N=C(O)[C@]12CC[C@H]1S2",
      "barrier": 199,
      "error": 2,
      "type": "[1,3] hydrogen shift"
    },
    {
      "product": "NC(=O)C(=S)C1CC1",
      "barrier": 241,
      "error": 9
    },
    {
      "product": "NC(=O)C1(C=S)CC1",
      "barrier": 248,
      "error": 9
    },
    {
      "product": "NC(=O)C1CCC1=S",
      "barrier": 250,
      "error": 9
    },
    {
      "product": "NC(=O)C1=CCC1S",
      "barrier": 264,
      "error": 3
    },
    {
      "product": "NC(=O)C1(S)C=CC1",
      "barrier": 270,
      "error": 2
    }
  ]
}


{
  "reactant": "N/C(S)=C\\OC(N)F",
  "reactions_kj_mol": [
    {
      "product": "NC(F)O/C=C(\\[NH3+])[S-]",
      "barrier": 147,
      "error": 2,
      "type": "[1,3] hydrogen shift"
    },
    {
      "product": "N=CF.NC(S)C=O",
      "barrier": 188,
      "error": 2
    },
    {
      "product": "N/C(S)=C\\[O-].[NH2+]=CF",
      "barrier": 241,
      "error": 9,
      "type": "dissociation"
    }
  ]
}


{
  "reactant": "CC1=C(C)OC(OS)OC1",
  "reactions_kj_mol": [
    {
      "product": "C=C(C)C(C)=O.O=COS",
      "barrier": 150,
      "error": 3,
      "type": "retro-[4+2] cycloaddition"
    },
    {
      "product": "C=C=C(C)COC(O)OS",
      "barrier": 351,
      "error": 3
    },
    {
      "product": "C/C=C(\\C)COC(=O)OS",
      "barrier": 380,
      "error": 3
    }
  ]
}


{
  "reactant": "CN1OCCC(O)(F)O1",
  "reactions_kj_mol": [
    {
      "product": "CN1OCCC(=O)O1.F",
      "barrier": 164,
      "error": 3,
      "type": "loss of hydrogen fluoride"
    },
    {
      "product": "CN(O)OCCC(=O)F",
      "barrier": 193,
      "error": 3
    },
    {
      "product": "C=NOCCC(O)(O)F",
      "barrier": 202,
      "error": 3
    },
    {
      "product": "C=NOC(O)(F)CCO",
      "barrier": 251,
      "error": 3
    }
  ]
}


{
  "reactant": "C=C=C=C(N)Br.NNC[SiH3]",
  "reactions_kj_mol": [
    {
      "product": "N[C-](Br)C#CC[NH+](N)C[SiH3]",
      "barrier": 137,
      "error": 3,
      "type": "addition"
    },
    {
      "product": "CC#CC(N)(Br)[SiH2]CNN",
      "barrier": 147,
      "error": 3,
      "type": "addition"
    },
    {
      "product": "NNC[SiH2]CC#CC(N)Br",
      "barrier": 163,
      "error": 3,
      "type": "addition"
    }
  ]
}